Calculated reactions, lowest barriers found (gas phase, electronic energies; products apart; closed-shell steps only)

From O=CCC(F)OC(F)(F)F

| product | barrier (eV) | reaction energy (eV) |
|---|---|---|
| F.O=C/C=C/OC(F)(F)F | 2.60 ± 0.03 | 0.65 ± 0.03 |
| C=COC(F)(F)F.O=CF | 2.63 ± 0.03 | 0.67 ± 0.03 |
| O=C/C=C\F.OC(F)(F)F | 2.88 ± 0.03 | 0.78 ± 0.03 |
| O/C=C\C(F)OC(F)(F)F | 3.05 ± 0.03 | 0.30 ± 0.03 |
| C=C(F)OC(F)(F)F.C=O | 3.72 ± 0.03 | 1.56 ± 0.03 |
| FC(F)(F)F.O=CCC=O | 4.37 ± 0.03 | 0.53 ± 0.03 |

From C=C[C@]12C[C@@]1(O)[C@@H](C)O2

| product | barrier (eV) | reaction energy (eV) |
|---|---|---|
| C/C=C1\CC(=O)C(C)O1 | 0.80 ± 0.02 | -1.99 ± 0.02 |
| C=C[C@]1(O)C[C@@]1(O)C=C | 2.89 ± 0.02 | -0.45 ± 0.02 |
| C=C[C@@]1(C)O[C@H](C)C1=O | 2.96 ± 0.02 | -1.13 ± 0.02 |
| C=C=C1O[C@H](C)[C@@]1(C)O | 2.98 ± 0.02 | -0.07 ± 0.02 |

From N/C=N/OC(=O)Cc1ccco1

| product | barrier (eV) | reaction energy (eV) |
|---|---|---|
| N#CN.O=C(O)Cc1ccco1 | 1.77 ± 0.04 | -1.16 ± 0.04 |
| N=CNOC(=O)Cc1ccco1 | 2.22 ± 0.04 | 0.24 ± 0.04 |
| NCN1OC(=O)C=C2OC=CC21 | 2.90 ± 0.04 | 0.75 ± 0.04 |
| N/C=N/O/C(O)=C\c1ccco1 | 2.97 ± 0.04 | 0.73 ± 0.04 |

From O=C(Cc1cccs1)O/N=C/c1cccs1

| product | barrier (eV) | reaction energy (eV) |
|---|---|---|
| N#Cc1cccs1.O=C(O)Cc1cccs1 | 1.59 ± 0.05 | -1.35 ± 0.05 |
| O/N=C/c1cccs1.O=C=Cc1cccs1 | 3.18 ± 0.05 | 1.40 ± 0.05 |
| O=C(Cc1cccs1)ON=C=C1CC=CS1 | 4.27 ± 0.05 | 1.69 ± 0.05 |